Retro-[2+2] cycloaddition, calculated reaction energy and barrier (gas phase, electronic energies; products apart; closed-shell steps only; from a machine-learned potential)

(reaction energy, barrier; kcal/mol)
C[C@H]1CO[C@]1(S)CF | C/C=C(\S)CF.C=O | 12 ± 1 | 54 ± 1
C=C1OC2(CNC2)N1C | C=C=NC.O=C1CNC1 | 11 ± 1 | 44 ± 1
C=C(C)[C@]1(S)C[C@H](N(C)O)O1 | C=C(C)C(=C)S.CN(O)C=O | -5 ± 1 | 46 ± 1
CCB(C)[C@]1(F)CO[C@@]1(O)F | C=O.CCB(C)/C(F)=C(\O)F | 23 ± 1 | 60 ± 1
N#CC1(S)CCN1 | C=C.N#CC(=N)S | 13 ± 1 | 66 ± 2
C[C@H]1CO[C@]1(S)CF | C=CC.O=C(S)CF | 1 ± 1 | 60 ± 1